Partners for COC(=O)CCl: lowest calculated barriers found (electronic energies, gas phase; reactants and products apart; machine-learned potential, ±2 kJ/mol)

barrier and reaction energy in kJ/mol
vinyl alcohol → COC(O)(CCl)CC=O   97   -29
phosphaethene → CO/C(=C/Cl)OPC   125   -36
performic acid → COC(O)(CCl)OOC=O   139   2
hydroxylamine → COC(O)(CCl)NO   140   -13
hydrogen sulfide → COC(O)(S)CCl   151   11
isoprene → COC1(CCl)CC(C)=CCO1   152   -49
methanethiol → CO.CSC(=O)CCl   165   19